[R]C(O)C(O)C=O: computed barriers against R (gas phase, electronic energies; products apart; lowest routes found; ±0.5 kcal/mol)

R = methoxycarbonyl: COC(=O)[C@@H](O)[C@H](O)C=O → COC(=O)C=O.O/C=C\O

| R | barrier relative to R = H (kcal/mol) | reaction energy (kcal/mol) |
|---|---|---|
| vinyl | -5.9 | 21.6 |
| 2-thienyl | -5.7 | 21.1 |
| amino | -3.5 | 16.7 |
| fluoro | -3.4 | 22.0 |
| trimethylsilyl | -2.9 | 30.2 |
| ethyl | -2.9 | 24.0 |
| dimethylphosphino | -2.5 | 25.5 |
| 4-chlorophenyl | -2.1 | 26.7 |
| ethynyl | -1.9 | 26.1 |
| methoxymethyl | -1.6 | 28.3 |
| isopropenyl | -1.3 | 25.3 |
| aminomethyl | -1.3 | 25.6 |
| carboxymethyl | -1.0 | 29.0 |
| H | 0.0 | 30.0 |
| cyano | 0.0 | 34.5 |
| acetoxy | 0.9 | 25.3 |
| 2-oxopropyl | 1.2 | 33.8 |
| methoxycarbonyl | 1.2 | 32.1 |
| fluoromethyl | 2.8 | 33.4 |
| chloromethyl | 3.1 | 33.6 |
| methylsulfonyl | 6.0 | 36.8 |
(R = H: 41.0 kcal/mol)